[1,4] hydrogen shift, calculated reaction energy and barrier (gas phase, electronic energies; closed-shell steps only; machine-learned potential)

(reaction energy, barrier; kcal/mol)
CNC1=C=NC=CC1>>C=[NH+]C1=C[N-]C=CC1  -25.9 ± 0.6  17.6 ± 0.6
CC(=O)NNC(N)=O>>C/C(O)=[NH+]/N=C(/N)[O-]  13.2 ± 0.6  19.0 ± 0.6
CN1CC=C(N)C1=N>>CN1CC=C([NH-])C1=[NH2+]  24.9 ± 0.6  29.7 ± 0.6
C=C(/C(S)=C(/N)F)C(C)O>>C/C(=C(\[S-])C(=[NH2+])F)C(C)O  8.0 ± 0.7  33.0 ± 0.8
C=C(N)C(=C)NOC>>C=C([N-]OC)C(C)=[NH2+]  21.4 ± 2.1  45.2 ± 0.6
CN(N)/C(NN)=C(/S)C=O>>C[NH+](N)/C(NN)=C(/[S-])C=O  13.4 ± 0.7  67.1 ± 2.1